Lowest calculated barriers found (electronic energies, gas phase; reactants and products apart)

From Br[C@H]1C[C@H]2OC2=C=N1
→ [C-]#[N+]C(Br)CC=C=O: energy change -288 ± 3 kJ/mol, barrier 32 ± 2 kJ/mol
→ N#C[C@@]12O[C@@H]1C[C@@H]2Br: energy change -262 ± 2 kJ/mol, barrier 67 ± 9 kJ/mol  ([1,3] shift of a group)
→ C=COC#C/N=C\Br: energy change -122 ± 2 kJ/mol, barrier 129 ± 2 kJ/mol


From C=C(O)CC(C)(N=O)SC
→ CSC1(C)CC(=O)CN1O: energy change -99 ± 3 kJ/mol, barrier 124 ± 3 kJ/mol
→ CSC(C)(CC(C)=O)N=O: energy change -45 ± 3 kJ/mol, barrier 270 ± 3 kJ/mol  ([1,3] hydrogen shift)
→ C[C@]1(O)CS[C@@](C)(N=O)C1: energy change -85 ± 3 kJ/mol, barrier 367 ± 4 kJ/mol
→ C=C=O.CSC(C)(C)N=O: energy change +66 ± 3 kJ/mol, barrier 411 ± 3 kJ/mol  (loss of ketene)


From C/N=C1\ONS1.NCC#CS
→ CN[C-]1ON[S+]1SC#CCN: energy change -69 ± 3 kJ/mol, barrier -3 ± 3 kJ/mol  (addition)


From CC1COCCO[SiH2]1
→ C1CO[SiH2]O1.C=CC: energy change -29 ± 2 kJ/mol, barrier 149 ± 2 kJ/mol  (loss of propene)
→ C=C(C)[SiH2]OCCO: energy change +26 ± 2 kJ/mol, barrier 291 ± 2 kJ/mol
→ C=COCC(C)[SiH2]O: energy change +16 ± 2 kJ/mol, barrier 317 ± 2 kJ/mol
→ C=CO[SiH2]C(C)CO: energy change +31 ± 2 kJ/mol, barrier 323 ± 2 kJ/mol
→ C[C@H]1OC[C@@H](C)[SiH2]O1: energy change -45 ± 2 kJ/mol, barrier 387 ± 2 kJ/mol